Easiest reactions found, calculated (gas phase, no zero-point energy; products apart; ±0.5 kcal/mol)

reaction, barrier, reaction energy (kcal/mol)
C=CC(S)NOC -> C=CC([S-])[NH2+]OC | 31.6 | 22.6
C=CC(S)NOC -> C=CC(=N)S.CO | 56.1 | -26.3